Computed reactions and their energies (gas phase, no zero-point energy; closed-shell steps only; ±0.6 kcal/mol)

Cl[CH:1](Cl)c1cc[cH:2]cc1 → Cl[C:1](Cl)=C1C=C[CH2:2]C=C1 ([1,5] hydrogen shift): broken C1–H3; formed C2–H3; ΔE = 25.6 kcal/mol